Isomers, calculated energies in eV (gas phase, electronic energies; best shapes found; from a machine-learned potential)

FC1(F)CN=C1Cl < C=NC(Cl)=C(F)F < F[C@@]1(Cl)N2C[C@]21F < FC1=C(Cl)N(F)C1
0.00, 0.20 ± 0.02, 1.34 ± 0.02, 2.53 ± 0.02

---

CO[C@@H]1CS[C@H](OC)O1 < CO/C=C/SC(O)OC ≈ COCC(OC)OC=S < C=C(OC)OC(S)OC
0.00, 0.62 ± 0.03, 0.62 ± 0.03, 0.88 ± 0.03

---

C=C(C)/C=C(\Cl)C(=O)O < C=C(C)C#CC(O)(O)Cl < C=C(C)/C=C1/OC1(O)Cl < CC(=C=C=C(O)Cl)CO
0.00, 1.72 ± 0.03, 1.95 ± 0.03, 2.37 ± 0.03

---

C[C@@H]1C=N[C@](C)(F)C1 < C[C@@H]1C=N[C@H](C)[C@@H]1F < [C-]#[N+][C@H](C)[C@H](F)CC < C=C[C@H](F)[C@H](C)C=N < C[C@@H]1[C]N[C@H](C)[C@@H]1F < C[C-]1[NH+]=C[C@@H](C)[C@H]1F
0.00, 0.26 ± 0.02, 0.97 ± 0.02, 1.05 ± 0.02, 1.70 ± 0.02, 1.76 ± 0.02

---

C=N/C(O)=C/NC(C)=O < C=N/C(=C/N)OC(C)=O < C=NC(C=N)OC(C)=O < C=NC1=CNC(C)(O)O1
0.00, 0.36 ± 0.03, 0.51 ± 0.03, 0.63 ± 0.03

---

CB(Cl)CC(O)Br < [OH+]=CC[BH-](Br)CCl < OC(Br)CBCCl
0.00, 1.50 ± 0.02, 1.80 ± 0.02

---

C=C=C=CC(C)=O < C=CC1=CC(=C)O1 < C=C=C1C=C(C)O1
0.00, 0.34 ± 0.02, 0.97 ± 0.02

---

CC[C@@]1(O)CP[C@@H](OC)C1 < CCC(=O)CPC(C)OC ≈ CCC(=O)CC(OC)PC
0.00, 0.20 ± 0.03, 0.20 ± 0.03

---

CC(=O)C=C1CCC1 < C=CC(=C)/C=C(/C)O < CCC=C=CC(C)=O < C/C(O)=C/C1=CCC1 < CC(O)/C=C1\C=CC1
0.00, 0.05 ± 0.01, 0.23 ± 0.01, 0.39 ± 0.01, 0.83 ± 0.01

---

C[C@@H]1C(=O)[C@]2(N)C[C@@]1(C)CS2 < C[C@@H]1C(=O)C(=N)C[C@@]1(C)CS < C[C@H]([C]O)[C@]1(C)CSC(=N)C1
0.00, 0.68 ± 0.03, 2.93 ± 0.03